Calculated relative energies of isomers, kJ/mol (gas phase, electronic energies; best shapes found)

C[SiH2]CNC(C)BS  0
C[SiH2]C/[NH+]=C/[BH-](C)S  12 ± 2
C[SiH2]C[NH2+]C1S[BH-]1C  67 ± 2

NS/N=N/C1CS1  0
NSC/C=N/N=S  56 ± 2
N/N=C/CSN=S  57 ± 9
N[N+]1=NSCC1[S-]  68 ± 2
NN(N=S)C1CS1  74 ± 2
C=C(S)N(N)N=S  82 ± 2
N/N=N\S[S+]1[CH-]C1  237 ± 2

C/C=C(\S)C(N)=O  0
C=CC(S)C(N)=O  26 ± 2
NC(=O)C1(S)CC1  27 ± 2
C=C/C(S)=C(/N)O  85 ± 2

CC(=O)/C=C/c1ccccc1  0
O=C/C=C\Cc1ccccc1  45 ± 2
C(=C\C1CO1)/c1ccccc1  127 ± 2

CC(C)[Si](C)(N)O  0
CC(C)[SiH](O)CN  162 ± 2
CC(C)[Si-](O)C[NH3+]  374 ± 2

ClCCC1CS1  0
SC/C=C/CCl  18 ± 2
C=CC(S)CCl  24 ± 2
S[C@@H]1C[C@H]1CCl  42 ± 2

C=C(C)/C=C(/[O-])CO  0
C=C(C)/C=C(\[O-])OC  5 ± 1
C=C(C)CC(=O)O[CH2-]  177 ± 1
C=C(C)/C=C(\[O-])[OH+][CH2-]  292 ± 1

FCCC1CS1  0
FC/C=C/CS  20 ± 2
F[C@@H]1C[C@H]1CS  54 ± 2

CC(C)C1CNCO1  0
CO[C@@H]1NCC[C@@H]1C  10 ± 2
C/C=C/CNCOC  88 ± 2

C1=NC2(CCOC2)SC1  0
C=C1COCCC(=S)N1  21 ± 3
CC1=NC(=S)CCOC1  38 ± 3
C=C/N=C1/CCOCS1  60 ± 3
C1CC2=NC(CO1)CS2  88 ± 3
C1=C2NC(COC1)CS2  112 ± 3
SCC1COCC=C=N1  184 ± 3